Partners for CO/C=C/N(C)C: lowest calculated barriers found (electronic energies, gas phase; relative to separate molecules; products in contact; closed-shell steps only)

formaldehyde oxide: CO[C@@H]1COO[C@H]1N(C)C, barrier -6 ± 1 kcal/mol, ΔE -68 ± 1 kcal/mol
hydrogen bromide: COCC(Br)N(C)C, barrier 2 ± 1 kcal/mol, ΔE -24 ± 1 kcal/mol
hydrogen chloride: COCC(Cl)N(C)C, barrier 6 ± 1 kcal/mol, ΔE -20 ± 1 kcal/mol
ozone: C=[N+](C)/C=C/OC.[O-]OO, barrier 12 ± 2 kcal/mol, ΔE 7 ± 2 kcal/mol
hydroxyborane: COCC(BO)N(C)C, barrier 18 ± 1 kcal/mol, ΔE -29 ± 1 kcal/mol
formic acid: COCC(OC=O)N(C)C, barrier 18 ± 1 kcal/mol, ΔE -15 ± 1 kcal/mol
imidazole: COCC(C1N=CC=N1)N(C)C, barrier 35 ± 1 kcal/mol, ΔE -4 ± 1 kcal/mol
dimethylamine: COCC(N(C)C)N(C)C, barrier 56 ± 1 kcal/mol, ΔE -17 ± 1 kcal/mol
trimethylphosphine: COCC(CP(C)C)N(C)C, barrier 66 ± 1 kcal/mol, ΔE -17 ± 1 kcal/mol